[1,3] hydrogen shift, calculated (gas phase, no zero-point energy; closed-shell steps only)

reaction energy, barrier in kJ/mol
CC(=O)NC(=S)Cc1ccc(F)cc1 → C/C(O)=N\C(=S)Cc1ccc(F)cc1: 47 ± 4, 180 ± 4
CS(=O)[O-] → C=S([O-])O: 148 ± 1, 190 ± 1
C=CCC(C)=S → C=C/C=C(\C)S: -5 ± 2, 229 ± 2
C=CCCC(=S)CC(C)=O → C=CC/C=C(\S)CC(C)=O: 9 ± 3, 267 ± 3
CC(N)=S → C=C([NH3+])[S-]: 160 ± 1, 320 ± 1